Calculated start, saddle point and product (gas phase, electronic energies; from a machine-learned potential, ±2 kJ/mol)

C/C(=C/CN)N=C=O → C=C/C(C)=N\C(N)=O ([1,5] shift of a group)

Start (Å)
C 0.72 0.10 -2.29
C 0.40 -0.14 -0.85
C -0.84 -0.24 -0.36
C -1.14 -0.47 1.09
N -0.70 0.67 1.89
N 1.55 -0.29 -0.06
C 1.84 -0.27 1.11
O 2.30 -0.30 2.19
H -0.20 0.18 -2.87
H 1.32 -0.72 -2.69
H 1.29 1.01 -2.41
H -1.66 -0.13 -1.06
H -2.21 -0.70 1.20
H -0.60 -1.35 1.45
H -0.84 0.50 2.88
H -1.23 1.50 1.65

Saddle point (Å), 135 kJ/mol above the start
C 0.66 0.08 -2.25
C 0.31 -0.16 -0.82
C -1.01 -0.41 -0.43
C -1.23 -0.75 0.90
N -0.17 0.61 1.83
N 1.32 -0.10 0.04
C 1.13 0.04 1.37
O 1.92 -0.25 2.25
H -0.24 0.22 -2.86
H 1.20 -0.79 -2.63
H 1.32 0.94 -2.35
H -1.83 -0.09 -1.07
H -2.22 -0.67 1.33
H -0.61 -1.52 1.35
H -0.12 0.71 2.83
H -0.42 1.47 1.36

Product (Å), -20 kJ/mol from the start
C 0.48 0.04 -2.18
C 0.20 -0.05 -0.71
C -1.05 -0.76 -0.36
C -1.19 -1.65 0.62
N 0.38 1.61 1.99
N 1.03 0.48 0.09
C 0.86 0.44 1.49
O 1.18 -0.51 2.18
H -0.37 0.46 -2.71
H 0.65 -0.96 -2.59
H 1.36 0.65 -2.36
H -1.89 -0.55 -1.02
H -2.14 -2.14 0.78
H -0.37 -1.91 1.27
H 0.48 1.75 2.98
H 0.41 2.42 1.40

Changing bonds at start, saddle and product (Å; atoms numbered as listed): C4–N5 1.47, 1.96, 3.87; N5–C7 2.82, 1.49, 1.36